[1,2] shift of a group, calculated (electronic energies, gas phase; closed-shell steps only)

(barrier, reaction energy; kcal/mol)
C#CC(N)([O-])OC>>[CH-]=C(N)C(=O)OC  29 ± 1  -6 ± 1
C=C=C(N)N(O)SCCN>>C=C=C(N)[N-][S+](O)CCN  36 ± 1  -15 ± 1
N#C[C@@]1(Cl)S[C@@H]1CBr>>N#C[C-]1C(CBr)[S+]1Cl  60 ± 2  34 ± 1
[BH3-][O+](C)C(=O)OCc1ccc([N+](=O)[O-])cc1>>[BH3-][O+](C)C(=O)OCc1ccc(ON=O)cc1  65 ± 1  2 ± 1